Calculated start, saddle point and product (gas phase, no zero-point energy; ±0.7 kcal/mol)

C=[N+]([O-])[O-].CC(=O)CC(C)Br → C=[N+]([O-])OC(C)CC(C)=O.[Br-] (substitution at carbon)

22
reactant, positions in Å
C -0.96 -0.01 1.89
C -0.46 0.88 0.78
Br -0.39 2.75 1.45
C -1.34 0.83 -0.45
C -0.82 1.57 -1.66
C 0.66 1.50 -1.92
O -1.58 2.16 -2.40
H -0.33 0.07 2.77
H -0.92 -1.04 1.52
H -1.99 0.24 2.16
H 0.57 0.64 0.54
H -2.35 1.16 -0.24
H -1.33 -0.23 -0.73
H 0.86 1.80 -2.94
H 1.04 0.50 -1.70
H 1.16 2.18 -1.23
C 1.55 -3.02 0.73
N 1.25 -1.93 0.04
O 2.04 -0.92 0.02
O 0.14 -1.87 -0.61
H 2.49 -3.02 1.26
H 0.86 -3.84 0.70

22
transition state, 16.8 kcal/mol above the reactant
C -0.91 -0.26 1.82
C -0.41 0.41 0.58
Br -0.57 2.75 1.49
C -1.37 0.62 -0.56
C -0.84 1.32 -1.79
C 0.63 1.62 -1.87
O -1.61 1.59 -2.69
H -0.19 -0.17 2.62
H -1.09 -1.31 1.60
H -1.85 0.20 2.14
H 0.62 0.67 0.49
H -2.24 1.17 -0.21
H -1.72 -0.37 -0.88
H 0.85 2.03 -2.85
H 1.21 0.72 -1.67
H 0.87 2.34 -1.09
C 1.54 -2.77 0.84
N 1.42 -1.63 0.19
O 2.36 -0.79 0.06
O 0.24 -1.33 -0.33
H 2.52 -3.00 1.23
H 0.68 -3.40 0.90

22
product, -13.3 kcal/mol relative to the reactant
C -0.68 -0.35 1.83
C -0.19 0.01 0.45
Br -0.86 3.43 1.51
C -1.30 0.51 -0.45
C -0.83 0.96 -1.81
C 0.36 1.88 -1.84
O -1.42 0.62 -2.83
H 0.13 -0.78 2.42
H -1.51 -1.06 1.77
H -1.01 0.57 2.31
H 0.61 0.74 0.51
H -1.70 1.40 0.06
H -2.08 -0.24 -0.57
H 0.46 2.30 -2.84
H 1.25 1.31 -1.59
H 0.24 2.65 -1.09
C 1.50 -2.96 0.45
N 1.49 -1.66 0.34
O 2.37 -0.85 0.63
O 0.31 -1.18 -0.25
H 2.42 -3.40 0.80
H 0.62 -3.49 0.17

Bond lengths, start to saddle to product (Å; atoms in order): C2-Br3 1.99, 2.52, 3.65; C2-O20 3.14, 2.07, 1.46


CCC(=C=O)C1(C)CC1 → CCC1=C(C)CCC1=O ([1,3] shift of a group)

21
reactant, positions in Å
C 2.01 -0.32 -1.65
C 1.77 -0.18 -0.15
C 0.42 -0.67 0.31
C 0.26 -1.91 0.70
O 0.12 -3.01 1.07
C -0.78 0.24 0.35
C -1.29 0.74 -0.98
C -1.79 0.01 1.44
C -0.86 1.19 1.52
H 1.97 -1.37 -1.95
H 1.25 0.22 -2.23
H 2.98 0.08 -1.93
H 1.86 0.86 0.15
H 2.56 -0.72 0.38
H -1.56 -0.09 -1.63
H -2.17 1.37 -0.83
H -0.53 1.34 -1.49
H -2.83 0.20 1.19
H -1.63 -0.80 2.13
H -0.07 1.15 2.26
H -1.27 2.17 1.34

21
transition state, 45.9 kcal/mol above the reactant
C 1.80 -0.65 -1.85
C 1.88 -0.31 -0.36
C 0.56 -0.37 0.35
C -0.05 -1.42 0.93
O -0.18 -2.60 1.11
C -0.50 0.61 0.36
C -1.03 1.20 -0.91
C -1.60 -0.33 1.61
C -1.08 1.08 1.64
H 1.35 -1.63 -1.99
H 1.21 0.08 -2.39
H 2.80 -0.67 -2.29
H 2.34 0.67 -0.22
H 2.55 -1.03 0.13
H -1.01 0.50 -1.73
H -2.04 1.59 -0.78
H -0.39 2.06 -1.17
H -2.54 -0.48 1.09
H -1.49 -0.93 2.51
H -0.36 1.25 2.43
H -1.81 1.88 1.55

21
product, -40.3 kcal/mol relative to the reactant
C 0.83 -1.36 -2.10
C 1.44 -0.62 -0.91
C 0.40 -0.25 0.10
C -0.16 -1.27 1.01
O 0.16 -2.44 1.05
C -0.19 0.94 0.34
C 0.08 2.23 -0.34
C -1.22 -0.60 1.88
C -1.22 0.86 1.43
H 0.32 -2.26 -1.76
H 0.11 -0.73 -2.61
H 1.60 -1.65 -2.81
H 1.97 0.27 -1.25
H 2.17 -1.26 -0.42
H 0.86 2.16 -1.09
H -0.83 2.59 -0.83
H 0.36 2.99 0.39
H -2.17 -1.10 1.73
H -0.94 -0.73 2.93
H -0.97 1.54 2.24
H -2.19 1.18 1.05

Changing bonds at start, saddle and product (Å; atoms numbered as listed): C6-C8 1.50, 1.92, 2.41; C4-C8 2.91, 2.02, 1.52